Calculated reaction energies (gas phase, no zero-point energy; reactants and products apart; closed-shell steps only; from a machine-learned potential)

reaction, reaction energy (kJ/mol)
S=C1CCNCNC1>>SC12CCN1CNC2  38 ± 2
S=C1CCNCNC1>>C=NCNCC(=C)S  78 ± 2
S=C1CCNCNC1>>[S-]C1=CNC[NH2+]CC1  141 ± 2
S=C1CCNCNC1>>C=C(S)CCNC=N  -15 ± 2
S=C1CCNCNC1>>SC12CCNCN1C2  59 ± 2
S=C1CCNCNC1>>C=NCC(=S)CCN  47 ± 2
S=C1CCNCNC1>>SC1=CNCNCC1  -7 ± 2
CC12C(=O)NCN1C2=O>>CC1=NCNC1=O.[C-]#[O+]  -98 ± 3
CC12C(=O)NCN1C2=O>>C=C1C(=O)NCN=C1O  -108 ± 3
CC12C(=O)NCN1C2=O>>CC12C(=O)N1CN=C2O  37 ± 3
CC12C(=O)NCN1C2=O>>C=CC(=O)NCN=C=O  -76 ± 3
OC[C@]1(O)N[C@H]1Cl>>Cl.N=CC(=O)CO  -28 ± 2
C=C(O)C(N)=O.CC1C=CCN1>>C=C(O)C(=N)O[C@H]1CN[C@H](C)C1  -17 ± 4
CC1CC/C1=C/[SiH3]>>C.[SiH2]=CC1=CCC1  157 ± 2
CC1CC/C1=C/[SiH3]>>CCC(C)C#C[SiH3]  -7 ± 2
CC(C#N)N=S.OC1(Br)CC1>>CC(C#N)NSCCC(=O)Br  -272 ± 9
CC(C#N)N=S.OC1(Br)CC1>>CC(C#N)NSOC1(Br)CC1  -118 ± 9
C=CC#CCC(C)(N)N>>C=C=CC=C.CC(=N)N  47 ± 3
C=CC#CCC(C)(N)N>>C=CC#CCC(C)=N.N  58 ± 3
C=CC#CCC(C)(N)N>>C=C(N)N.C=C=CC=C  87 ± 3
C=CC#CCC(C)(N)N>>C=CC1=CC1C(C)(N)N  77 ± 3
C=CC#CCC(C)(N)N>>C.C=CC#CCC(=N)N  35 ± 3
C#C[C@](C)(Cl)[C@H](N)OC>>C=C=C(C)Cl.COC=N  43 ± 3
C#C[C@](C)(Cl)[C@H](N)OC>>C#C[C@@](C)(OC)[C@@H](N)Cl  6 ± 3
C#C[C@](C)(Cl)[C@H](N)OC>>C#CC(=C)C(N)OC.Cl  69 ± 3
C#C[C@](C)(Cl)[C@H](N)OC>>C#C/C(C)=C(\N)OC.Cl  37 ± 3
C#C[C@](C)(Cl)[C@H](N)OC>>C#CC(C)(Cl)C=N.CO  80 ± 3
C#C[C@](C)(Cl)[C@H](N)OC>>CO[C@@H](N)[C@]1(C)C=C1Cl  79 ± 3